[1,3] hydrogen shift, calculated (electronic energies, gas phase; closed-shell steps only; ±0.6 kcal/mol)

(reaction energy; kcal/mol)
C=C(C)C(=N)S → C=C(C)C(N)=S: -10.4
C=COCC(N)(O)S → C=COCC([NH3+])(O)[S-]: 13.3
C=CC(=S)NS/C=C\C → C=C/C(S)=N\S/C=C\C: 5.5
C=C(/C=C/C)CC(=N)O → C=C(/C=C/C)CC(N)=O: -12.0
CPC(C)C(=N)O → CPC(C)C(N)=O: -11.6
C[C@@H]1C[C@@]1(/N=C/O)C(F)=C=O → C[C@@H]1C[C@@]1(NC=O)C(F)=C=O: -10.8
CON(S)C(C)S → CO[NH+](S)C(C)[S-]: 32.3
O=N[C@@H](O)[C@@H](Br)C(=S)C[SiH3] → O=[NH+][C@@H]([O-])[C@@H](Br)C(=S)C[SiH3]: 30.0
CC1=NC(O)=C=CN1[SiH3] → CC1=[N+]([SiH3])C=C=C([O-])N1: 11.7
C=C=C1CC(C)=CNC1=O → C=C=C1CC(C)=CN=C1O: 10.0
CC(Br)(CO)CSPO → CC(Br)(CO)C[SH+]P[O-]: 22.8
CC/C(=N\C(F)CC)NC → CC/C(=N\C)NC(F)CC: 3.5
CCC(=O)C(N)NNC(C)=N → CCC(=O)C([NH3+])[N-]NC(C)=N: 49.2
C/C=C(/O)CC(C)OC#N → CCC(=O)CC(C)OC#N: -10.8
CC1CSC=C1NN → CC1CSC/C1=N/N: -6.9
C=Nc1ccc(O)n1C → C=NC1=CC=C([O-])[NH+]1C: 23.6
C=C(N)CC(O)([SiH3])CN → CC(=N)CC(O)([SiH3])CN: -5.2
C/C(CN)=C(/N)[SiH3] → C/C(CN)=C(/[NH3+])[SiH2-]: 45.5
CC(=O)[C@H]1CC[C@@H](C)CC1 → CC(O)=C1CCC(C)CC1: 10.6
CC(=C=S)[SiH2]N → C=C(C=S)[SiH2]N: 3.3
NC1(CC=O)OC/C1=C/O → N[C@@]1(CC=O)OC[C@@H]1C=O: -6.8
C/C([O-])=C\C(=O)CCN → C=C([O-])CC(=O)CCN: 15.2
C=C1CC(=O)C(S)C1 → C=C1CC(O)=C(S)C1: 5.4
N=C1CNOCC1=O → N=C1CNOC=C1O: 2.9
N[C@@H]1C(=O)CC[C@@H]1F → N[C@@H]1C(O)=CC[C@@H]1F: 8.5